Computed reactions, easiest found (gas phase, electronic energies; products apart; closed-shell steps only)

reaction, barrier, reaction energy (kcal/mol)
C[Si](C)(C)C1C[O+]1[B-](F)(F)F>>C[Si](C)(C)C(F)COB(F)F  34.0 ± 0.8  -5.6 ± 0.8
C[Si](C)(C)C1C[O+]1[B-](F)(F)F>>C[Si](C)(C)C(CF)OB(F)F  38.3 ± 0.8  -6.2 ± 0.8
C[Si](C)(C)C1C[O+]1[B-](F)(F)F>>C[Si](C)(C)C/C=[O+]/[B-](F)(F)F  41.5 ± 0.8  -27.9 ± 0.8
CC1=NCN[C@H]2O[C@@H]12>>CC1=NCNCC1=O  33.9 ± 0.6  -21.1 ± 0.6
CC1=NCN[C@H]2O[C@@H]12>>C=N[C@]1(C)O[C@@H]1C=N  48.0 ± 0.6  12.5 ± 0.6
CC1=NCN[C@H]2O[C@@H]12>>CC1=CC(O)NC=N1  52.2 ± 0.6  -29.3 ± 0.6
CC1=NCN[C@H]2O[C@@H]12>>CC1=NCN=CC1O  58.1 ± 0.6  -14.0 ± 0.6
CC1=NCN[C@H]2O[C@@H]12>>CC1=COCNC=N1  83.4 ± 0.6  -9.3 ± 0.6
N/C(F)=C/F>>N=C(F)CF  59.0 ± 0.3  -14.0 ± 0.3
N/C(F)=C/F>>F.N=C=CF  63.9 ± 0.4  23.5 ± 0.3
N/C(F)=C/F>>NC=C(F)F  111.6 ± 0.4  -2.8 ± 0.3